Lowest calculated barriers found (electronic energies, gas phase; products apart)

Reactions of CO[C@](C)(S)[Si@@H](C)[SiH3]
- CC(=S)[SiH](C)[SiH3].CO: barrier 37.6 ± 0.6 kcal/mol   ΔE = 12.9 ± 0.6 kcal/mol
- CO[Si@@H](C)[C@@](C)([SiH3])S: barrier 40.7 ± 0.6 kcal/mol   ΔE = -40.1 ± 0.6 kcal/mol
- CO[Si@@](C)([SiH3])[C@H](C)S: barrier 42.1 ± 0.6 kcal/mol   ΔE = -38.4 ± 0.6 kcal/mol
- CO[C@@](C)([SiH3])[Si@H](C)S: barrier 42.2 ± 0.6 kcal/mol   ΔE = -18.6 ± 0.6 kcal/mol
- C.COC(=S)[SiH](C)[SiH3]: barrier 81.0 ± 2.1 kcal/mol   ΔE = 3.5 ± 0.6 kcal/mol

---

Reactions of C=CCPC(O)=C=C=O
- C=CCC(=C=O)C(O)=P: barrier 27.3 ± 0.7 kcal/mol   ΔE = -4.6 ± 0.6 kcal/mol
- C=CCPC(=O)C=C=O: barrier 32.6 ± 0.6 kcal/mol   ΔE = -18.4 ± 0.6 kcal/mol
- CC1CPC(=O)C1=C=O: barrier 45.4 ± 0.7 kcal/mol   ΔE = -38.3 ± 0.6 kcal/mol
- O[C@]12C#CO[C@H](CP1)C2: barrier 62.1 ± 0.7 kcal/mol   ΔE = 49.3 ± 0.6 kcal/mol